Calculated relative energies of isomers, eV (gas phase, no zero-point energy; best shapes found; ±0.03 eV)

isomer,energy
CC/N=C/CBOCCOC,0.00
BOCC(C/C=N/CC)OC,0.28
CC/N=C/C[BH2-][O+]1CC1OC,2.29